[R]CNC(=O)CN ([1,3] hydrogen shift): calculated barriers against R (electronic energies, gas phase; closed-shell steps only; lowest routes found; ±0.6 kcal/mol)

R = methylthio: CSCNC(=O)CN → CSC/N=C(/O)CN

barrier, reaction energy (kcal/mol)
fluoro: 49, 18
cyano: 50, 16
hydroxymethyl: 50, 17
propargyl: 50, 18
trifluoromethoxy: 50, 18
methoxycarbonyl: 51, 15
hydroxy: 51, 18
difluoromethyl: 51, 18
silyl: 51, 16
methylthio: 52, 18
methoxy: 52, 18
chloromethyl: 52, 18
H: 52, 17
amino: 52, 19
isopropenyl: 53, 17
ethynyl: 53, 17
vinyl: 54, 18
dimethylphosphino: 54, 18
carboxymethyl: 54, 18
4-chlorophenyl: 55, 18
carboxy: 56, 18
tert-butyl: 58, 18
cyanomethyl: 59, 15